Easiest reactions found, calculated (electronic energies, gas phase; reactants and products apart; from a machine-learned potential, ±0.7 kcal/mol)

C[C@@H](N)[C@@]1(C)C=C=CCC1
1. C=CN.CC1=CC=CCC1; ΔE = -22.2 kcal/mol   barrier 47.8 kcal/mol
2. C=C=CC/C=C(/C)C(C)N; ΔE = -7.1 kcal/mol   barrier 60.2 kcal/mol
C=C(C)CN=C=N.C=CO
1. CC(C)(CC=O)CN=C=N; ΔE = -33.5 kcal/mol   barrier 28.3 kcal/mol  (addition)
2. CC(CCC=O)CN=C=N; ΔE = -30.3 kcal/mol   barrier 29.6 kcal/mol  (addition)
3. C=C(CN=C=N)CC(C)O; ΔE = -21.3 kcal/mol   barrier 37.3 kcal/mol  (addition)
4. C=COCC(C)CN=C=N; ΔE = -15.5 kcal/mol   barrier 58.5 kcal/mol  (addition)
CC(=O)CN=C=N.c1ccoc1
1. C[C@@]1(CN=C=N)O[C@H]2C=C[C@@H]1O2; ΔE = 5.3 kcal/mol   barrier 29.7 kcal/mol  ([4+2] cycloaddition)
2. CC(=O)CN(C#N)C1CC=CO1; ΔE = -8.2 kcal/mol   barrier 37.0 kcal/mol  (addition)
3. C/C(=C/N=C=N)OC1C=COC1; ΔE = 10.8 kcal/mol   barrier 42.9 kcal/mol  (addition)
4. CC(=O)CN=C=NC1C=COC1; ΔE = -0.3 kcal/mol   barrier 47.8 kcal/mol  (addition)